Calculated reactions, lowest barriers found (gas phase, electronic energies; reactants and products apart; closed-shell steps only; from a machine-learned potential)

reactant: C=C=CC(C)(CC)C(C)(C)O
product: C=C(C)O.C=C/C=C(\C)CC
reaction energy: 18 ± 2 kJ/mol
barrier: 242 ± 2 kJ/mol

reactant: C=C=CC(C)(CC)C(C)(C)O
product: C=C1CC(C)(CC)C(C)(C)O1
reaction energy: -121 ± 2 kJ/mol
barrier: 264 ± 2 kJ/mol

reactant: C=C=CC(C)(CC)C(C)(C)O
product: C=C=CC(C)CC.CC(C)=O
reaction energy: 37 ± 2 kJ/mol
barrier: 354 ± 2 kJ/mol

reactant: C=C=CC(C)(CC)C(C)(C)O
product: C.C=C=CC(C)(CC)C(C)=O
reaction energy: 26 ± 2 kJ/mol
barrier: 370 ± 2 kJ/mol

reactant: C=C=CC(C)(CC)C(C)(C)O
product: CCC1(C)C=CCOC1(C)C
reaction energy: -93 ± 2 kJ/mol
barrier: 456 ± 2 kJ/mol

reactant: CC(O)(C[SiH3])CCl
product: C=C(C)CCl.O[SiH3]
reaction energy: -19 ± 2 kJ/mol
barrier: 163 ± 2 kJ/mol

reactant: CC(O)(C[SiH3])CCl
product: C/C(=C/[SiH3])CCl.O
reaction energy: 69 ± 2 kJ/mol
barrier: 281 ± 2 kJ/mol

reactant: CC(O)(C[SiH3])CCl
product: CC(=O)CCl.C[SiH3]
reaction energy: 51 ± 2 kJ/mol
barrier: 365 ± 2 kJ/mol

reactant: CC(O)(C[SiH3])CCl
product: CC(=O)C[SiH3].CCl
reaction energy: 46 ± 2 kJ/mol
barrier: 369 ± 2 kJ/mol

reactant: CC(O)(C[SiH3])CCl
product: C.O=C(C[SiH3])CCl
reaction energy: 45 ± 2 kJ/mol
barrier: 388 ± 2 kJ/mol

reactant: C[C@@H](N)C1([C@@H](C)O)CCC1
product: C=CC1(C(C)N)CCC1.O
reaction energy: 75 ± 3 kJ/mol
barrier: 318 ± 3 kJ/mol

reactant: C[C@@H](N)C1([C@@H](C)O)CCC1
product: C.CC(O)C1(C=N)CCC1
reaction energy: 79 ± 3 kJ/mol
barrier: 371 ± 9 kJ/mol

reactant: C[C@@H](N)C1([C@@H](C)O)CCC1
product: C.CC(N)C1(C=O)CCC1
reaction energy: 58 ± 3 kJ/mol
barrier: 394 ± 3 kJ/mol

reactant: C[C@@H](N)C1([C@@H](C)O)CCC1
product: CC(N)C1CCC1.CC=O
reaction energy: 74 ± 3 kJ/mol
barrier: 399 ± 3 kJ/mol

reactant: C=COCON.O=c1o[nH]cc1F
product: C[C@@H](OCON)[C@@]1(F)C=NOC1=O
reaction energy: -126 ± 4 kJ/mol
barrier: 121 ± 4 kJ/mol

reactant: C=COCON.O=c1o[nH]cc1F
product: NOCO/C=C\C1(O)ONC=C1F
reaction energy: 18 ± 4 kJ/mol
barrier: 318 ± 4 kJ/mol

reactant: O[C@@]1(SS)CPO[C@@H](F)O1
product: O=C(CPOC(O)F)SS
reaction energy: -25 ± 3 kJ/mol
barrier: 169 ± 3 kJ/mol

reactant: O[C@@]1(SS)CPO[C@@H](F)O1
product: O=COC(O)(CPF)SS
reaction energy: -33 ± 3 kJ/mol
barrier: 214 ± 3 kJ/mol

reactant: O[C@@]1(SS)CPO[C@@H](F)O1
product: O=C(F)OC(O)(CP)SS
reaction energy: 15 ± 3 kJ/mol
barrier: 311 ± 3 kJ/mol

reactant: C=NC(C)N=S.CONP(C)O
product: C=NC(C)[NH+]([S-])CONP(C)O
reaction energy: -110 ± 9 kJ/mol
barrier: 139 ± 9 kJ/mol

reactant: C=NC(C)N=S.CONP(C)O
product: CON(CNC(C)N=S)P(C)O
reaction energy: -67 ± 9 kJ/mol
barrier: 193 ± 9 kJ/mol

reactant: COC1(Cl)CS1.O=C1CN1
product: COC1(Cl)CC(=O)CNS1
reaction energy: -220 ± 3 kJ/mol
barrier: 257 ± 9 kJ/mol

reactant: CNCC(=O)CON
product: CNC/C(O)=C/ON
reaction energy: 32 ± 2 kJ/mol
barrier: 220 ± 2 kJ/mol

reactant: CNCC(=O)CON
product: C=C(O)CON.C=N
reaction energy: 105 ± 2 kJ/mol
barrier: 248 ± 2 kJ/mol

reactant: CNCC(=O)CON
product: CNC/C(O)=C\ON
reaction energy: 39 ± 2 kJ/mol
barrier: 283 ± 2 kJ/mol

reactant: CNCC(=O)CON
product: CN/C=C(/O)CON
reaction energy: 45 ± 2 kJ/mol
barrier: 291 ± 2 kJ/mol

reactant: COC(C)C(C)(C)NN
product: C=CC(C)(C)NN.CO
reaction energy: 76 ± 3 kJ/mol
barrier: 297 ± 3 kJ/mol

reactant: COC(C)C(C)(C)NN
product: CC(C)=NN.CCOC
reaction energy: 45 ± 3 kJ/mol
barrier: 439 ± 3 kJ/mol

reactant: [O+]#CN(CS)[B-](F)(F)F
product: O=C(F)N(CS)B(F)F
reaction energy: 11 ± 3 kJ/mol
barrier: 86 ± 3 kJ/mol

reactant: [O+]#CN(CS)[B-](F)(F)F
product: C=[N+](C(=O)S)[B-](F)(F)F
reaction energy: 0 ± 3 kJ/mol
barrier: 168 ± 3 kJ/mol

reactant: [O+]#CN(CS)[B-](F)(F)F
product: O=C1SC[NH+]1[B-](F)(F)F
reaction energy: -17 ± 3 kJ/mol
barrier: 249 ± 3 kJ/mol

reactant: [O+]#CN(CS)[B-](F)(F)F
product: OC1=[N+]([B-](F)(F)F)CS1
reaction energy: -7 ± 3 kJ/mol
barrier: 303 ± 3 kJ/mol

reactant: BSC(C)(O)P(CO)C(C)=S
product: C[C@@H]1SBS[C@@](C)(O)P1CO
reaction energy: -189 ± 3 kJ/mol
barrier: 45 ± 3 kJ/mol

reactant: BSC(C)(O)P(CO)C(C)=S
product: BSC(C)=O.C/C(S)=P\CO
reaction energy: 50 ± 3 kJ/mol
barrier: 115 ± 3 kJ/mol

reactant: BSC(C)(O)P(CO)C(C)=S
product: BSC(C)=O.C/C(S)=P/CO
reaction energy: 39 ± 3 kJ/mol
barrier: 127 ± 3 kJ/mol

reactant: BSC(C)(O)P(CO)C(C)=S
product: BS.CC(=O)P(CO)C(C)=S
reaction energy: 98 ± 3 kJ/mol
barrier: 210 ± 3 kJ/mol

reactant: BSC(C)(O)P(CO)C(C)=S
product: BS[C@@](C)(O)P1COS[C@H]1C
reaction energy: -8 ± 3 kJ/mol
barrier: 275 ± 3 kJ/mol

reactant: N#C/C=C/C1CC1.[CH2-][S+](C)C
product: C[S+](C)C/N=[C-]\C=C\C1CC1
reaction energy: 188 ± 4 kJ/mol
barrier: 200 ± 3 kJ/mol

reactant: N#C/C=C/C1CC1.[CH2-][S+](C)C
product: [CH2-][S+](C)CC(C#N)CC1CC1
reaction energy: -88 ± 3 kJ/mol
barrier: 408 ± 4 kJ/mol